Isomers by computed energy, kcal/mol (electronic energies, gas phase; best shapes found; ±0.6 kcal/mol)

C/C(Cl)=C\COC=O  0
OC1CC(Cl)=CCO1  2
Cl[C@H]1C[C@H]2OC[C@@H]1O2  3
O=CC/C(Cl)=C\CO  13
O/C=C/C(Cl)=C\CO  18

BNC(C)C(=C)CCCCC  0
CC[C@@H]1C[C@H]2[C@@H]([BH2-][NH2+][C@H]2C)C1  1
C=C1[C@H](CCCC)[BH2-][NH2+][C@H]1C  9

S=CC1CC=NC1  0
C=NC1CC=CS1  4
C=N/C=C/CC=S  20
C=N[C]S/C=C\C  40
C=NC1CC[C]S1  44

[N-]=[N+]=NC(=O)CC[N+](=O)[O-]  0
[N-]=[N+]=NC(=O)CCON=O  3
[N-]=[N+]=NC(=O)C/C=[N+](\[O-])O  13